Computed activation energies (electronic energies, gas phase; relative to separate molecules; closed-shell steps only; from a machine-learned potential)

reactant: C=C=C(F)CCC=C
product: C=CCC(=C)C(=C)F
barrier: 149 ± 2 kJ/mol

reactant: C=C=C(F)CCC=C
product: C=C[C@H]1C[C@]1(F)C=C
barrier: 200 ± 2 kJ/mol

reactant: C=C=C(F)CCC=C
product: C=C[C@H]1C[C@@]1(F)C=C
barrier: 203 ± 2 kJ/mol

---

reactant: F/C=C/CNS.O=C=CSC=S
product: FC(/C=C/NS)O/C=C/SC=S
barrier: 113 ± 4 kJ/mol

reactant: F/C=C/CNS.O=C=CSC=S
product: O=C[C@H](SC=S)[C@H](F)/C=C\NS
barrier: 199 ± 4 kJ/mol

---

reactant: O=CN1C(=S)C1Cl
product: S=C1OC=NC1Cl
barrier: 106 ± 2 kJ/mol

reactant: O=CN1C(=S)C1Cl
product: O=C/N=C1\SC1Cl
barrier: 120 ± 2 kJ/mol

reactant: O=CN1C(=S)C1Cl
product: O=C/N=C/C(=S)Cl
barrier: 125 ± 2 kJ/mol

reactant: O=CN1C(=S)C1Cl
product: O=C/N=C1/SC1Cl
barrier: 132 ± 2 kJ/mol

reactant: O=CN1C(=S)C1Cl
product: O/C=N\C(Cl)=C=S
barrier: 138 ± 2 kJ/mol

reactant: O=CN1C(=S)C1Cl
product: O=CSC1=NC1Cl
barrier: 185 ± 2 kJ/mol

---

reactant: CC[C@]1(O)C[C@H](C)[C@H]1O
product: CCCC(O)(C=O)CC
barrier: 345 ± 2 kJ/mol